Reactions found by calculation (electronic energies, gas phase; reactants and products apart; closed-shell steps only; machine-learned potential)

COC(=[CH2:1])[CH2:2][S:3][CH2:4]C>>COC([CH3:1])=[CH2:2].C[CH:4]=[S:3]
broken C2–S3, C4–H5; formed C1–H5
barrier 1.89 ± 0.02 eV, ΔE 0.80 ± 0.02 eV

C=[C:1]([CH2:2]SCC)[O:3]C>>C=[C:1]=[CH:2]SCC.C[OH:3]
broken C1–O3, C2–H4; formed O3–H4
barrier 3.54 ± 0.02 eV, ΔE 1.41 ± 0.02 eV

CCSC[C:2](=[CH2:1])[O:3]C>>CCSC[C:2]#[CH:1].C[OH:3]
broken C1–H4, C2–O3; formed O3–H4
barrier 3.64 ± 0.02 eV, ΔE 1.52 ± 0.02 eV

C=C[C@](C)(CC)C[CH2:1][C@H:2](C)[OH:3]>>C=CC(C)(CC)C/[CH:1]=[CH:2]/C.[OH2:3]
broken C1–H4, C2–O3; formed O3–H4
barrier 3.06 ± 0.02 eV, ΔE 0.56 ± 0.02 eV

C=C[C@](C)(CC)CC[C@H:1]([CH3:2])[OH:3]>>C=CC(C)(CC)CC[CH:1]=[O:3].[CH4:2]
broken C1–C2, O3–H4; formed C2–H4
barrier 3.87 ± 0.02 eV, ΔE 0.51 ± 0.02 eV

CC[CH:4](F)[O:3][CH2:2]C=[CH2:1]>>C([CH3:1])=[CH2:2].CC[C:4](F)=[O:3]
broken C2–O3, C4–H5; formed C1–H5
barrier 1.93 ± 0.03 eV, ΔE -0.34 ± 0.02 eV

C=CCO[CH:1]([F:2])[CH2:3]C>>C=CCO/[CH:1]=[CH:3]/C.[FH:2]
broken C1–F2, C3–H4; formed F2–H4
barrier 2.36 ± 0.02 eV, ΔE 0.87 ± 0.02 eV

C=CC[O:1][CH:2](F)[CH2:3]C>>C/[CH:3]=[CH:2]\F.C=CC[OH:1]
broken O1–C2, C3–H4; formed O1–H4
barrier 3.51 ± 0.02 eV, ΔE 1.12 ± 0.02 eV

C=[CH:1][CH2:2][O:3]C(F)CC>>C=[C:1]=[CH2:2].CCC(F)[OH:3]
broken C1–H4, C2–O3; formed O3–H4
barrier 3.57 ± 0.03 eV, ΔE 1.10 ± 0.03 eV

CC[CH:3](OC[CH:2]=[CH2:1])[F:4]>>CC[C@H:3]1OC[C@@H:2]([F:4])[CH2:1]1
broken C3–F4; formed C1–C3, C2–F4
barrier 3.92 ± 0.09 eV, ΔE -0.52 ± 0.02 eV

OC([OH:3])=[S:4].SCP1C[C:2]1=[CH2:1]>>OC(=[O:3])[S:4][CH2:1][CH:2]1CP1CS
broken O3–H5; formed C1–S4, C2–H5
barrier 0.89 ± 0.03 eV, ΔE -1.68 ± 0.03 eV

OC([OH:3])=[S:4].SCP1C[C:2]1=[CH2:1]>>OC(=[O:3])[S:4][C:2]1([CH3:1])CP1CS
broken O3–H5; formed C1–H5, C2–S4
barrier 1.07 ± 0.03 eV, ΔE -1.69 ± 0.03 eV

O[C:4](O)=[S:5].SC[P:3]1C(=[CH2:1])[CH2:2]1>>O[C:4]1(O)[CH2:1]/C(=[P:3]/CS)[CH2:2][S:5]1
broken C2–P3; formed C1–C4, C2–S5
barrier 1.50 ± 0.09 eV, ΔE -1.13 ± 0.03 eV

F/N=C(\[NH:1][F:2])[S:3]Cl>>F/N=C(\[NH-:1])[S+:3](Cl)[F:2]
broken N1–F2; formed F2–S3
barrier 2.24 ± 0.10 eV, ΔE 0.39 ± 0.09 eV

FN/[C:3](=[N:2]\[F:1])[S:4]Cl>>FN/[C:3]([F:1])=[N:2]\[S:4]Cl
broken F1–N2, C3–S4; formed F1–C3, N2–S4
barrier 2.44 ± 0.02 eV, ΔE -1.78 ± 0.02 eV

FN/C(=[N:1]\F)[S:2][Cl:3]>>FNC([N:1](F)[Cl:3])=[S:2]
broken S2–Cl3; formed N1–Cl3
barrier 2.67 ± 0.09 eV, ΔE 1.17 ± 0.02 eV

FN/[C:2](=[N:1]\F)[S:3][Cl:4]>>FN[C:2]1([Cl:4])[N:1](F)[S:3]1
broken S3–Cl4; formed N1–S3, C2–Cl4
barrier 2.76 ± 0.09 eV, ΔE 0.77 ± 0.02 eV

CC[C:1]1([F:2])C[NH:3][CH2:4][O:5]1>>CC[C:1](C[N:3]=[CH2:4])=[O:5].[FH:2]
broken C1–F2, N3–H6, C4–O5; formed F2–H6
barrier 1.70 ± 0.02 eV, ΔE 0.84 ± 0.03 eV

C[CH2:1][C:2]1([F:3])CNCO1>>C/[CH:1]=[C:2]1\CNCO1.[FH:3]
broken C1–H4, C2–F3; formed F3–H4
barrier 2.05 ± 0.03 eV, ΔE 0.95 ± 0.03 eV

CC[C:1]1([F:2])OCN[CH2:3]1>>CC[C:1]1=[CH:3]NCO1.[FH:2]
broken C1–F2, C3–H4; formed F2–H4
barrier 2.20 ± 0.02 eV, ΔE 0.97 ± 0.02 eV

C[CH2:1][C:2]1(F)CNC[O:3]1>>C/[CH:1]=[C:2](\F)CNC[OH:3]
broken C1–H4, C2–O3; formed O3–H4
barrier 3.37 ± 0.02 eV, ΔE 0.83 ± 0.03 eV

CC[C:1]1([F:2])OCN[CH2:3]1>>CC[C@H:1]1OCN[C@H:3]1[F:2]
broken C1–F2, C3–H4; formed C1–H4, F2–C3
barrier 3.44 ± 0.03 eV, ΔE 0.32 ± 0.02 eV